Computed reactions, easiest found (gas phase, electronic energies; relative to separate molecules; products apart, ions in contact; closed-shell steps only)

reaction, reaction energy, barrier (eV)
FC(=S)C#CC(F)S -> FC(S)=C=C1SC1F | 0.53 ± 0.02 | 1.53 ± 0.02
FC(=S)C#CC(F)S -> F.FC(=S)C#CC=S | 0.33 ± 0.02 | 2.09 ± 0.02
FC(=S)C#CC(F)S -> FC(S)=C=C=C(F)S | 0.70 ± 0.02 | 2.28 ± 0.02
FC(=S)C#CC(F)S -> FC=C=C=C(F)SS | 0.55 ± 0.02 | 2.42 ± 0.02
FC(=S)C#CC(F)S -> FC(=C=C=S)C(F)S | -0.02 ± 0.02 | 2.73 ± 0.02
FC(=S)C#CC(F)S -> FC(=S)/C=C1/SC1F | -0.75 ± 0.02 | 2.80 ± 0.02
C#C/C=C(\N)O.CC1(NN)CN1 -> C#CC[C@](N)(O)N(N)[C@]1(C)CN1 | -0.60 ± 0.04 | 2.36 ± 0.04
CC(=[SH+])CO -> CC1[SH+]C1O | 0.05 ± 0.02 | 1.04 ± 0.02
CC(=[SH+])CO -> C=C(S)C[OH2+] | 0.82 ± 0.02 | 1.63 ± 0.02
CC(=[SH+])CO -> C/C(S)=C\[OH2+] | 1.14 ± 0.02 | 2.66 ± 0.02
CC(=[SH+])CO -> C/C=[S+]/CO | 0.19 ± 0.02 | 3.07 ± 0.09
CC(=[SH+])CO -> CC1C[OH+]S1 | 1.59 ± 0.02 | 3.16 ± 0.09
CC(=[SH+])CO -> C=C(C)[SH+]O | 0.86 ± 0.02 | 3.33 ± 0.02
CC(=[SH+])CO -> CC#[S+].CO | 0.84 ± 0.02 | 3.51 ± 0.02
C=NC1=CC(O)(O)O1 -> C=NC(=O)C=C(O)O | -1.69 ± 0.02 | 0.44 ± 0.02
C=NC1=CC(O)(O)O1 -> OC1(O)OC2=NCC21 | 1.32 ± 0.02 | 2.18 ± 0.02